Calculated reactions (gas phase, electronic energies; products apart, ions in contact; closed-shell steps only; from a machine-learned potential)

F[CH:2](O[NH2:1])[S:3][Br:4]>>F[C:2](O[NH2:1])=[S:3].[BrH:4]
broken N1-H5, C2-H6, S3-Br4; formed N1-H6, Br4-H5
barrier 57 ± 1 kcal/mol   ΔE 9 ± 1 kcal/mol

N[O:1][CH:2](F)SBr>>F/[CH:2]=[S+]/Br.N[O-:1]
broken O1-C2
barrier 58 ± 2 kcal/mol   ΔE 56 ± 2 kcal/mol

ClC1=[C:4](Cl)C[C@H](Br)[C@H:3]1[O:2][CH3:1]>>ClC1=[CH:3][C@@H](Br)C[C@H:4]1Cl.[CH2:1]=[O:2]
broken C1-H5, O2-C3; formed C4-H5
barrier 51 ± 1 kcal/mol   ΔE 11 ± 1 kcal/mol

C[O:1][C@H:2]1C(Cl)=C(Cl)[CH2:3][C@@H]1Br>>C[OH:1].ClC1=[CH:2]C(Br)[CH:3]=C1Cl
broken O1-C2, C3-H4; formed O1-H4
barrier 66 ± 1 kcal/mol   ΔE 17 ± 1 kcal/mol

CCC(Cl)(/[CH:2]=[CH:1]/C)[C:3](C)=[C:4]=O>>CC[C@]1(Cl)[C@H:2]2[C@H:1](C)[C:4](=O)[C@@:3]12C
formed C1-C4, C2-C3
barrier 22 ± 1 kcal/mol   ΔE 2 ± 1 kcal/mol

CCC(Cl)(/C=[CH:1]/C)[C:2](C)=[C:3]=O>>CC[C@]1(Cl)C=[C:1](C)[C:3](=O)[C@@H:2]1C
broken C1-H4; formed C1-C3, C2-H4
barrier 50 ± 1 kcal/mol   ΔE -31 ± 1 kcal/mol

CCC(Cl)(/[CH:2]=C/[CH3:1])[C:3](C)=[C:4]=O>>CC[C@]1(Cl)[C@H:2](C=[CH2:1])[C@:3]1(C)[CH:4]=O
broken C1-H5; formed C2-C3, C4-H5
barrier 70 ± 1 kcal/mol   ΔE 7 ± 1 kcal/mol